Lowest calculated barriers found (electronic energies, gas phase; reactants and products apart)

Reactions of O=C1[BH-]2CC(C[SH+]2)C1=O
  O=C1C2C[BH-]3[S+](C2)C31O   activation energy 25.6 ± 0.6 kcal/mol   reaction energy -17.4 ± 0.7 kcal/mol
  O=C=C(O)C1CBSC1   activation energy 26.1 ± 0.6 kcal/mol   reaction energy -3.4 ± 0.6 kcal/mol
  O=CC1CS[BH-](C#[O+])C1   activation energy 28.5 ± 0.6 kcal/mol   reaction energy -24.9 ± 0.6 kcal/mol
  O=C1BCC(CS)=C1O   activation energy 76.8 ± 0.6 kcal/mol   reaction energy 6.0 ± 0.6 kcal/mol

* * *

Reactions of [C-]#[N+][C@H]1S[C@@]1(Br)C=C=S
  [C-]#[N+]C1S/C1=C/C(=S)Br   activation energy 32.3 ± 0.6 kcal/mol   reaction energy -3.4 ± 0.7 kcal/mol
  [C-]#[N+]C(S)C(Br)=C=C=S   activation energy 33.2 ± 2.1 kcal/mol   reaction energy 9.7 ± 0.6 kcal/mol
  [C-]#[N+]C1SC(Br)=CC1=S   activation energy 41.3 ± 0.6 kcal/mol   reaction energy -26.0 ± 0.6 kcal/mol
  [C-]#[N+]C(=S)/C=C(/Br)C=S   activation energy 48.1 ± 0.7 kcal/mol   reaction energy -5.0 ± 0.6 kcal/mol

* * *

Reactions of CN1C[C@H]2CS[C@]21F
  C=S.CN1CC=C1F   activation energy 45.1 ± 0.6 kcal/mol   reaction energy 41.5 ± 0.6 kcal/mol
  C=CCN(C)C(F)=S   activation energy 49.0 ± 0.6 kcal/mol   reaction energy -14.4 ± 0.6 kcal/mol

* * *

Reactions of C[C@](N)(F)[C@@H](S)CCCl
  CC(=N)C(S)CCCl.F   activation energy 42.7 ± 0.6 kcal/mol   reaction energy 18.9 ± 0.6 kcal/mol
  C/C(N)=C(/S)CCCl.F   activation energy 43.0 ± 0.6 kcal/mol   reaction energy 16.2 ± 0.7 kcal/mol
  C=C(N)C(S)CCCl.F   activation energy 46.7 ± 0.7 kcal/mol   reaction energy 22.2 ± 0.6 kcal/mol
  C=C[C@H](S)[C@@](C)(N)F.Cl   activation energy 63.2 ± 0.6 kcal/mol   reaction energy 20.2 ± 0.6 kcal/mol
  C/C(F)=C(\S)CCCl.N   activation energy 77.6 ± 0.6 kcal/mol   reaction energy 24.2 ± 0.6 kcal/mol
  CC(N)F.S/C=C\CCl   activation energy 91.8 ± 2.1 kcal/mol   reaction energy 28.0 ± 0.6 kcal/mol
  CC(N)(F)C=S.CCCl   activation energy 93.2 ± 2.1 kcal/mol   reaction energy 26.9 ± 0.6 kcal/mol

* * *

Reactions of C#CC(C)(N)CC#CF
  C=C=C(F)C=C=C(C)N   activation energy 30.1 ± 0.7 kcal/mol   reaction energy -20.6 ± 0.6 kcal/mol
  C#CC1(C)C/C(=[C-]/F)[NH2+]1   activation energy 43.1 ± 0.6 kcal/mol   reaction energy 40.2 ± 0.6 kcal/mol
  C#CC(=C)N.C=C=CF   activation energy 58.1 ± 0.6 kcal/mol   reaction energy 9.4 ± 0.6 kcal/mol
  C#C.CC(=N)CC#CF   activation energy 72.6 ± 0.7 kcal/mol   reaction energy 20.5 ± 0.6 kcal/mol

* * *

Reactions of NN/C=C(/N)O.Nc1cnccn1
  NNC(C(N)=O)N1CC=NC=C1N   activation energy 35.0 ± 0.9 kcal/mol   reaction energy -7.4 ± 0.9 kcal/mol
  N=C(O)C(NN)N1CC=NC=C1N   activation energy 51.6 ± 0.9 kcal/mol   reaction energy 6.9 ± 0.9 kcal/mol

* * *

Reactions of CC(=N)C1CNC=C1C
  C[C@@]1(N)[C@@H]2CN=C[C@@]21C   activation energy 36.4 ± 0.6 kcal/mol   reaction energy 8.3 ± 0.7 kcal/mol
  CC(=N)/C(C)=C(\C)C=N   activation energy 79.4 ± 0.6 kcal/mol   reaction energy 6.8 ± 0.6 kcal/mol
  CC1=N[C@]2(C)CNC[C@H]12   activation energy 89.5 ± 0.6 kcal/mol   reaction energy 6.6 ± 0.6 kcal/mol

* * *

Reactions of CCC1=C2C=[PH]21.O=C=S
  CCC1(C(=O)[S-])C2=C[PH+]21   activation energy 8.4 ± 0.6 kcal/mol   reaction energy 4.5 ± 0.6 kcal/mol